Computed reactions, easiest found (gas phase, no zero-point energy; relative to the pair in contact; products in contact; from a machine-learned potential, ±1.1 kcal/mol)

product, barrier, reaction energy (kcal/mol)

**COC(=O)/C=C/c1ccco1.C[O-]**
CO.COC(=O)/C=C/c1cc[c-]o1	1	-3  (hydrogen transfer between molecules)


**COC(=O)/C=C/c1ccc(Cl)cc1.C[O-]**
CO.COC(=O)/C=[C-]/c1ccc(Cl)cc1	6	1  (hydrogen transfer between molecules)
COC(=O)/C=C/c1ccc(OC)cc1.[Cl-]	11	-52  (substitution at carbon)